Calculated reactions, lowest barriers found (electronic energies, gas phase; reactants and products apart; closed-shell steps only; from a machine-learned potential)

C=C(O)C(=C=S)OC

| product | reaction energy (kcal/mol) | barrier (kcal/mol) |
|---|---|---|
| COC1=C(O)CC1=S | -10.7 ± 0.6 | 20.8 ± 0.6 |
| C=C(O)C#CS.C=O | 20.5 ± 0.6 | 54.5 ± 0.6 |
| C=O.CC(O)=C=C=S | 6.4 ± 0.6 | 57.1 ± 0.6 |
| C=C1OC(S)=C1OC | 13.6 ± 0.6 | 59.6 ± 0.6 |
| C=C=O.COC#CS | 34.8 ± 0.6 | 60.9 ± 0.6 |

CCC1=NCC(C)=C1O

| product | reaction energy (kcal/mol) | barrier (kcal/mol) |
|---|---|---|
| CCC1=C(O)C(C)C=N1 | 6.5 ± 0.6 | 34.8 ± 0.6 |
| CCc1[nH]cc(C)c1O | -6.0 ± 0.6 | 38.3 ± 0.6 |
| CCC1=NCC(C)C1=O | -6.8 ± 0.6 | 70.2 ± 0.7 |
| C/C=C1/NCC(C)=C1O | 10.0 ± 0.6 | 75.0 ± 0.6 |
| CC/C=N/CC(C)=C=O | 22.3 ± 0.6 | 93.0 ± 0.6 |

C=C(Cl)/C(N)=N\NC

| product | reaction energy (kcal/mol) | barrier (kcal/mol) |
|---|---|---|
| C/N=N/C(N)=C(\C)Cl | -6.4 ± 0.6 | 27.7 ± 0.6 |
| C=CCl.CNN=C=N | 29.9 ± 0.6 | 95.1 ± 0.6 |

C[C@H]1C[C@H](O)CCP1

| product | reaction energy (kcal/mol) | barrier (kcal/mol) |
|---|---|---|
| CC1CC=CCP1.O | 13.6 ± 0.6 | 72.7 ± 0.6 |
| CC1C=CCCP1.O | 14.1 ± 0.6 | 73.4 ± 0.6 |
| CCCC1CCPO1 | -4.5 ± 0.6 | 87.1 ± 0.7 |
| CCPC(C)CC=O | 12.6 ± 0.6 | 92.2 ± 0.6 |
| CC(C)PCCC=O | 12.1 ± 0.6 | 92.3 ± 0.6 |

C=C[C@H]1[C@H](O)N1C

| product | reaction energy (kcal/mol) | barrier (kcal/mol) |
|---|---|---|
| C=NC(O)/C=C\C | -13.9 ± 0.5 | 28.9 ± 0.5 |
| C/C=C\N(C)C=O | -34.8 ± 0.5 | 44.4 ± 0.5 |
| C=CC(C=O)NC | -16.6 ± 0.5 | 54.7 ± 2.1 |

CCNC(N)F.N=C1OC1=N

| product | reaction energy (kcal/mol) | barrier (kcal/mol) |
|---|---|---|
| CCNC(N)F.N#CC(=N)O | -40.4 ± 0.8 | -3.5 ± 0.8 |